Lowest calculated barriers found (electronic energies, gas phase; relative to separate molecules; products apart, ions in contact; closed-shell steps only)

product, barrier, reaction energy (kJ/mol)

C=C(S)C(C)(O)CN
C/C(O)=C(/C)S.C=N	233 ± 2	+95 ± 2
CC(=S)C(C)(O)CN	243 ± 2	-21 ± 2
C[C@@]1(O)CN[C@@]1(C)S	307 ± 2	+28 ± 2
C=C(S)/C(C)=C/N.O	329 ± 2	+40 ± 2
C=CS.CC(=O)CN	371 ± 2	+64 ± 2
C.C=C(S)C(=O)CN	381 ± 2	+50 ± 2
C=C(S)C(C)=O.CN	404 ± 2	+54 ± 2

CC(C)(C#N)CC#N
C=C(C)C#N.C=C=N	297 ± 2	+205 ± 2
CC1(C#N)C[C]NC1	392 ± 2	+166 ± 2
CC(C)(C#N)C=C=N	394 ± 2	+113 ± 2
CC1(CC#N)CC1=N	476 ± 2	+161 ± 2
[C-]#[N+]C(C)(C#N)CC	487 ± 2	+112 ± 2

CCC(C)(Cl)CNC
C=C(CC)CNC.Cl	219 ± 2	+96 ± 2
C/C=C(\C)CNC.Cl	223 ± 2	+88 ± 2
C/C=C(/C)CNC.Cl	224 ± 2	+91 ± 2
CCC(CCl)CNC	290 ± 3	+19 ± 2
C=NC.CCC(C)Cl	446 ± 2	+88 ± 2

C=C(C)C1CO1.N#CN(F)N1NO1
C/C(CC(=N)N(F)N1NO1)=C1/CO1	120 ± 4	-86 ± 4

C=C=C(N)OC(C)N
C=CC(N)=O.CC=N	92 ± 2	-96 ± 2
CC#CN.CC(N)=O	212 ± 2	-29 ± 2
CC1=C(N)OC(C)N1	223 ± 2	-115 ± 2

CC(O)N(C)N.CC1=CC=C=C1
Cc1ccc([OH+]C(C)N(C)N)[cH-]1	34 ± 10	-129 ± 9

N#CC(N)[CH-]c1ccc(C(F)(F)F)cc1
N/C=C/c1ccc(C(F)(F)F)cc1.[C-]#N	69 ± 4	-35 ± 4
N.N#C/[C-]=C/c1ccc(C(F)(F)F)cc1	132 ± 5	+29 ± 4

OC1CNC1=C=C=C=S
O/C=C1\C#CC(=S)CN1	174 ± 9	+5 ± 3
[OH+]=CCNC#CC#C[S-]	183 ± 9	+152 ± 9